Loss of ethane: 6 computed examples (electronic energies, gas phase; products apart; closed-shell steps only; from a machine-learned potential, ±0.6 kcal/mol)

(reaction energy, barrier; kcal/mol)
CCC/N=C(\C)CCC → C=NC(=C)CCC.CC: 24.9, 80.0
CC[Si](O)(CC)COC → CC.CC[Si](=O)COC: 39.9, 68.1
CC[Si](O)(CC)COC → C/C=[Si](\O)COC.CC: 54.5, 94.9
CC/C(O)=C(\N)C(C)=O → CC.CC(=O)C(N)=C=O: 25.5, 93.2
CCC(C)(N)SN → CC.CC(=N)SN: 12.8, 100.6
CC[SiH](CC)CC → C/C=[SiH]/CC.CC: 49.2, 97.4